Calculated relative energies of isomers, eV (gas phase, electronic energies; best shapes found; machine-learned potential, ±0.03 eV)

CC(C)(C)COCOC[N+](=O)[O-]  0.00
CC(C)(C)COCO/C=[N+](\[O-])O  0.73
CC(C)(C)CO[N+]1([O-])COCO1  1.87

CC1(C)NO[C@H](O)C[C@]1(C)F  0.00
CC(F)(CC=O)C(C)(C)NO  0.51
CC(F)(/C=C/O)C(C)(C)NO  0.85

CC/C(N=N)=C(/C)C=O  0.00
C/C=C(\N=N)C(C)C=O  0.08
C/C=C(N=N)\C(C)=C/O  0.39
C/C=C(N=N)/C(C)=C/O  0.44
C=C1/C(=N\N)[C@H](C)[C@H]1O  0.49
CC1=C(N=N)[C@H](C)[C@H]1O  0.62

CCSC1=NC(CF)CN1  0.00
CCSC1=NCC(CF)N1  0.06
CCSC(=N)/N=C(\C)CF  0.48
CCSC(/N=C\CF)=N/C  1.04
CC[SH+]C1=NC(CF)C[N-]1  2.47